Calculated barriers (electronic energies, gas phase; from a machine-learned potential, ±0.8 kcal/mol)

C[C@@]1([C@@H](O)F)CCCN=C1Br
* CC1=C(Br)NCCC1.O=CF, Ea = 41.5 kcal/mol
* CC1(C=O)CCCN=C1Br.F, Ea = 46.0 kcal/mol
* Br.C[C@@]12CCCN=C1O[C@H]2F, Ea = 54.8 kcal/mol